Calculated reaction energies (gas phase, electronic energies; reactants and products apart; closed-shell steps only; ±0.6 kcal/mol)

CCC/C(=N/C)C(C)(C)OC
1. C=NC(CCC)=C(C)C.CO; energy change 14.4 kcal/mol
2. CCC=C=NC.COC(C)C; energy change 27.3 kcal/mol

* * *

O[C@]12CC[C@H](CO1)S2
1. O=C1CCC(S)CO1; energy change -9.0 kcal/mol
2. O=C1CCC(CO)S1; energy change -11.1 kcal/mol
3. OCC1CC=C(O)S1; energy change 10.8 kcal/mol
4. OC1(S)CCC=CO1; energy change 6.7 kcal/mol
5. OC1(S)CC=CCO1; energy change 11.2 kcal/mol
6. CCC1COC(=O)S1; energy change -14.9 kcal/mol

* * *

CC1(CN)NS1.NC/N=C\CS
1. C=NCN.CC1(CNCS)NS1; energy change 7.3 kcal/mol

* * *

CC[C@H](C)C[C@](C)(N)O
1. CCC(C)CC(C)=O.N; energy change 5.0 kcal/mol
2. CCC(C)CC(C)=N.O; energy change 9.9 kcal/mol
3. CCC(C)/C=C(/C)N.O; energy change 12.1 kcal/mol
4. C=C(O)CC(C)CC.N; energy change 16.2 kcal/mol
5. CC(N)=O.CCC(C)C; energy change -4.2 kcal/mol
6. C.CCC(C)CC(=N)O; energy change 4.3 kcal/mol
7. CC(=N)O.CCC(C)C; energy change 6.4 kcal/mol
8. CC[C@H](C)C[C@@H](O)CN; energy change 6.0 kcal/mol